c1ccc(C2CO2)cc1 with 10 partners: lowest computed barriers found (electronic energies, gas phase; relative to separate molecules; closed-shell steps only; ±0.7 kcal/mol)

| partner | products | barrier (kcal/mol) | reaction energy (kcal/mol) |
|---|---|---|---|
| ozone | C1=C[C@@H]2OOO[C@]2([C@H]2CO2)C=C1 | 12 | -22 |
| hydrogen bromide | OC(CBr)c1ccccc1 | 30 | -33 |
| methyl azide | CN1N=N[C@@]2([C@H]3CO3)C=CC=C[C@@H]12 | 35 | 5 |
| methyl hydroperoxide | COOC(CO)c1ccccc1 | 37 | -31 |
| vinyl alcohol | O[C@@H]1C[C@H]2C=C[C@]1([C@H]1CO1)C=C2 | 38 | 3 |
| hydrazine | NNC(CO)c1ccccc1 | 43 | -32 |
| imidazole | C1=C[C@@H]2C([C@@H]3CO3)=C[C@H]1[C@@H]1NC=N[C@@H]12 | 44 | 18 |
| nitrone | CN1COC(c2ccccc2)CO1 | 46 | -37 |
| silane | [SiH3]OCCc1ccccc1 | 47 | -63 |
| formonitrile oxide | [CH]N1OCC(c2ccccc2)O1 | 59 | 24 |